Computed reactions, easiest found (gas phase, no zero-point energy; relative to the pair in contact; products in contact; closed-shell steps only)

# C=C/C=C\CC.C[O-]
→ C=C[CH-]/C=C/C.CO: barrier 3.1 ± 0.3 kcal/mol, energy change -6.8 ± 0.3 kcal/mol
→ CO.[CH-]=C/C=C\CC: barrier 8.7 ± 0.3 kcal/mol, energy change 8.3 ± 0.3 kcal/mol

---

# C=C/C=C/C#CC.[Br-]
→ CBr.[C-]#C/C=C/C=C: barrier 58.4 ± 0.6 kcal/mol, energy change 53.5 ± 0.7 kcal/mol
→ C=C/C=C\Br.[C-]#CC: barrier 89.3 ± 0.6 kcal/mol, energy change 65.5 ± 0.7 kcal/mol
→ C#C.C=CC#CC.[Br-]: barrier 128.2 ± 0.6 kcal/mol, energy change 34.1 ± 0.6 kcal/mol

---

# C=C(C)c1ccc(N)cc1.[N-]=[N+]=[N-]
→ C=C(C)C1=C[C@@H]2[N-]N=N[C@]2(N)C=C1: barrier 48.7 ± 1.0 kcal/mol, energy change 35.4 ± 0.9 kcal/mol
→ C=C(C)C1=C[C@@H]2N=N[N-][C@]2(N)C=C1: barrier 51.0 ± 1.0 kcal/mol, energy change 35.4 ± 0.9 kcal/mol

---

# C=C(C)C.C=[NH2+]
→ C=C(C)CC[NH3+]: barrier 2.1 ± 0.4 kcal/mol, energy change -24.5 ± 0.4 kcal/mol
→ CC(C)(C)C=[NH2+]: barrier 22.0 ± 0.4 kcal/mol, energy change -30.6 ± 0.4 kcal/mol
→ CC1(C)C[NH2+]C1: barrier 29.3 ± 0.4 kcal/mol, energy change -20.4 ± 0.4 kcal/mol
→ CCC1(C)C[NH2+]1: barrier 33.5 ± 0.5 kcal/mol, energy change -18.0 ± 0.4 kcal/mol
→ CC(C)CC=[NH2+]: barrier 37.3 ± 0.5 kcal/mol, energy change -27.4 ± 0.4 kcal/mol
→ C=[NH+]CC(C)C: barrier 38.7 ± 0.4 kcal/mol, energy change -19.2 ± 0.4 kcal/mol
→ CC[CH+]CCN: barrier 44.7 ± 0.4 kcal/mol, energy change 18.0 ± 0.4 kcal/mol

---

# C=C/C=C\B(O)O.[Br-]
→ C=CC=C.[O-]B(O)Br: barrier 44.2 ± 0.6 kcal/mol, energy change -6.6 ± 0.6 kcal/mol

---

# C=C/C=C\C.[OH3+]
→ C/C=C\[CH+]C.O: barrier 1.0 ± 0.2 kcal/mol, energy change -12.5 ± 0.2 kcal/mol

---

# C/C=C/[SiH3].C[O-]
→ CO.[CH2-]/C=C/[SiH3]: barrier 1.1 ± 0.4 kcal/mol, energy change -9.9 ± 0.4 kcal/mol
→ C/C=[C-]/[SiH3].CO: barrier 2.4 ± 0.4 kcal/mol, energy change 1.1 ± 0.4 kcal/mol
→ C/[C-]=C/[SiH3].CO: barrier 7.1 ± 0.4 kcal/mol, energy change 6.3 ± 0.4 kcal/mol

---

# C=C/C=C/C(=C)C.C[O-]
→ C=CC(/C=C(\[CH2-])C)OC: barrier 2.2 ± 0.4 kcal/mol, energy change -3.8 ± 0.4 kcal/mol
→ CO.[CH-]=C/C=C/C(=C)C: barrier 2.6 ± 0.4 kcal/mol, energy change 1.9 ± 0.4 kcal/mol
→ C=C/C=C/C(=C)[CH2-].CO: barrier 6.3 ± 0.4 kcal/mol, energy change 0.6 ± 0.4 kcal/mol
→ C=C/C=C/C([CH2-])(C)OC: barrier 14.7 ± 0.4 kcal/mol, energy change 10.0 ± 0.4 kcal/mol